Calculated relative energies of isomers, kJ/mol (electronic energies, gas phase; best shapes found; from a machine-learned potential, ±2 kJ/mol)

O=CCCC1=CC1F < FC1=CC12CCCO2 < F[C]/C=C1\CCCO1
0, 45, 52